Lowest calculated barriers found (gas phase, no zero-point energy; products apart; closed-shell steps only; from a machine-learned potential, ±0.03 eV)

Start: c1ccc(Cc2cc[nH]n2)cc1

| product | barrier (eV) | reaction energy (eV) | kind |
|---|---|---|---|
| C1=CC2C(=CC1)Cc1n[nH]cc12 | 4.14 | 1.17 |  |
| C1=CC2C=C(C1)Cc1n[nH]cc12 | 4.87 | 2.87 |  |

* * *

Start: CC[C@]1(O)C[C@H](C)N(C)C1

| product | barrier (eV) | reaction energy (eV) | kind |
|---|---|---|---|
| CCC1=CN(C)C(C)C1.O | 2.99 | 0.44 | loss of water |
| CCC1=CC(C)N(C)C1.O | 3.06 | 0.59 | loss of water |
| CCC(=O)CC(C)N(C)C | 3.73 | 0.27 |  |
| CCC(=O)CN(C)C(C)C | 3.73 | 0.30 |  |

* * *

Start: NC=C=C=C1CN1

| product | barrier (eV) | reaction energy (eV) | kind |
|---|---|---|---|
| C=[NH+][C-]=C=C=CN | 1.88 | 0.93 | ring opening |
| N=CC=C=C1CN1 | 2.29 | -0.49 | [1,3] hydrogen shift |
| NC=C=C1C2CN12 | 2.52 | 0.34 |  |
| NC#CC#CCN | 2.95 | -0.74 |  |